Computed reactions and their energies (gas phase, no zero-point energy; reactants and products apart; closed-shell steps only; machine-learned potential)

C=C(Br)/C(F)=C1\NO1
- O=C1NCC(Br)=C1F: ΔE = -387 ± 2 kJ/mol  ([1,5] shift of a group)
- FC1=C(Br)CN2OC12: ΔE = -94 ± 2 kJ/mol

CC(Cl)C(=O)C#N
- [C-]#[N+]C(=O)C(C)Cl: ΔE = 61 ± 2 kJ/mol  ([1,2] shift of a group)
- C=CC(=O)C#N.Cl: ΔE = 62 ± 2 kJ/mol  (loss of hydrogen chloride)
- C=CCl.N=C=C=O: ΔE = 282 ± 2 kJ/mol
- N#CC(=O)CCCl: ΔE = -3 ± 2 kJ/mol
- [O-]C1=C=[NH+]CC1Cl: ΔE = 154 ± 2 kJ/mol
- N=C1CC(Cl)C1=O: ΔE = 76 ± 2 kJ/mol

C=N[C@@]1(O)O[C@]1(CC)OC
- C=NC(=O)C(=O)CC.CO: ΔE = -23 ± 3 kJ/mol  (loss of methanol)
- C=NC(=O)C(O)(CC)OC: ΔE = -71 ± 3 kJ/mol
- CCC/N=C(/O)C(=O)OC: ΔE = -148 ± 3 kJ/mol
- CCC1(OC)CN=C(O)O1: ΔE = -155 ± 3 kJ/mol  ([1,3] shift of a group)
- C=NC(O)(O)/C(CC)=[O+]/[CH2-]: ΔE = 174 ± 3 kJ/mol

CC/C(=C/N)OC([SiH3])C(N)N
- CCC(=O)CN.NC(N)C=[SiH2]: ΔE = 88 ± 3 kJ/mol
- CC[C@@]1(CN)N[C@@H](N)[C@H]([SiH3])O1: ΔE = -60 ± 3 kJ/mol

C=NOC1CC1.N=NC1=CC1
- C1CC1ON1CNN=C2CC21: ΔE = -146 ± 3 kJ/mol  ([4+2] cycloaddition)
- N=[N+]=C1CC1C[N-]OC1CC1: ΔE = 31 ± 9 kJ/mol  (addition)

CC1(CO)CC(=O)C1=O
- C=O.CC1=C(O)C(=O)C1: ΔE = 93 ± 2 kJ/mol  (loss of formaldehyde)
- C/C(=C\O)CC(=O)C=O: ΔE = -8 ± 2 kJ/mol
- C=C(CO)CC(O)=C=O: ΔE = 94 ± 2 kJ/mol
- CC1(C=O)COC(=O)C1: ΔE = -123 ± 2 kJ/mol
- CC1(C)COC(=O)C1=O: ΔE = -115 ± 2 kJ/mol
- C[C@@]12CO[C@@](O)(C1)C2=O: ΔE = 30 ± 2 kJ/mol
- CC(C=O)(C=C=O)CO: ΔE = 5 ± 2 kJ/mol
- C=O.CC1CC(=O)C1=O: ΔE = 88 ± 2 kJ/mol  (loss of formaldehyde)

C#C[Si@@H](C)[C@@](C)(S)CC
- CC[C@]1(C)SC=C[Si@H]1C: ΔE = -110 ± 3 kJ/mol
- C#C[SiH](C)C(C)=S.CC: ΔE = 85 ± 3 kJ/mol  (loss of ethane)

C=C(NC(C)N)C(C)C
- C=C([N-]C(C)[NH3+])C(C)C: ΔE = 195 ± 3 kJ/mol  ([1,3] hydrogen shift)
- C=C([NH2+]C(C)N)[C-](C)C: ΔE = 253 ± 3 kJ/mol  ([1,3] hydrogen shift)